Easiest reactions found, calculated (gas phase, electronic energies; products apart; ±0.6 kcal/mol)

{"reactant": "C/C=C/C(F)=C=CCC", "reactions_kcal_mol": [{"product": "CCC#C/C(F)=C\\CC", "barrier": 47.2, "reaction_energy": -1.0, "type": "[1,5] hydrogen shift"}, {"product": "C=CC1C(F)=C1CCC", "barrier": 64.0, "reaction_energy": 25.7}, {"product": "C/C=C\\C#C/C=C/C.F", "barrier": 69.5, "reaction_energy": 6.6, "type": "loss of hydrogen fluoride"}, {"product": "CC=C=C=C=CCC.F", "barrier": 78.4, "reaction_energy": 28.1, "type": "loss of hydrogen fluoride"}]}
{"reactant": "BC(O)=C=C(F)F", "reactions_kcal_mol": [{"product": "[OH+]=C([BH2-]F)C#CF", "barrier": 27.8, "reaction_energy": -6.3, "type": "[1,4] shift of a group"}, {"product": "BC#CC(O)(F)F", "barrier": 52.9, "reaction_energy": -20.4, "type": "[1,3] shift of a group"}]}